Computed reactions, easiest found (gas phase, electronic energies; reactants and products apart)

**C/C=C/C(C)(C)C.P**
1. CCC(P)C(C)(C)C; Ea = 193 ± 2 kJ/mol   energy change -85 ± 2 kJ/mol
2. CC(P)CC(C)(C)C; Ea = 194 ± 2 kJ/mol   energy change -87 ± 2 kJ/mol


**C=C(C)F.P**
1. CC(C)(F)P; Ea = 198 ± 8 kJ/mol   energy change -98 ± 2 kJ/mol
2. CC(F)CP; Ea = 221 ± 8 kJ/mol   energy change -100 ± 2 kJ/mol
3. C=C(C)P.F; Ea = 329 ± 1 kJ/mol   energy change -39 ± 1 kJ/mol


**C=CC.P**
1. CC(C)P; Ea = 192 ± 1 kJ/mol   energy change -105 ± 1 kJ/mol
2. CCCP; Ea = 200 ± 1 kJ/mol   energy change -104 ± 1 kJ/mol
3. C=CCP.[H][H]; Ea = 434 ± 2 kJ/mol   energy change 49 ± 1 kJ/mol


**C/C=C\OC(F)(F)F.P**
1. CC(P)COC(F)(F)F; Ea = 210 ± 9 kJ/mol   energy change -104 ± 3 kJ/mol
2. C=CC.FC(F)(F)OP; Ea = 321 ± 3 kJ/mol   energy change -47 ± 3 kJ/mol
3. C/C=C\P.OC(F)(F)F; Ea = 331 ± 3 kJ/mol   energy change -42 ± 3 kJ/mol


**C/C=C\S.P**
1. CC(P)CS; Ea = 205 ± 2 kJ/mol   energy change -94 ± 1 kJ/mol


**C=C(C)C(F)F.P**
1. CC(C)(P)C(F)F; Ea = 196 ± 2 kJ/mol   energy change -105 ± 2 kJ/mol
2. CC(CP)C(F)F; Ea = 205 ± 2 kJ/mol   energy change -102 ± 2 kJ/mol